Calculated reactions, lowest barriers found (gas phase, no zero-point energy; products in contact; machine-learned potential, ±0.02 eV)

reaction, barrier, reaction energy (eV)
CC(C)(C)[CH-]C#N>>[CH2-]C(C)(C)CC#N  2.08  1.12
CC(C)(C)[CH-]C#N>>CC(C)=CC#N.[CH3-]  2.11  1.88
CC(C)(C)[CH-]C#N>>[CH2-]C(C)(C)C=C=N  2.88  2.56
CC(C)(C)[CH-]C#N>>CC(C)(C)C#C[NH-]  4.06  1.24